[R]C#C with phosphine (addition): calculated barriers for 8 substituents R (electronic energies, gas phase; relative to separate molecules; lowest routes found; ±0.4 kcal/mol)

R = trimethylsilyl: C#C[Si](C)(C)C.P → C=C(P)[Si](C)(C)C

barrier, reaction energy (kcal/mol)
- aminomethyl  47.4  -37.9
- 2-oxopropyl  49.3  -37.7
- ethyl  48.1  -37.0
- isopropyl  47.5  -36.4
- methoxy  43.9  -49.0
- cyanomethyl  49.4  -41.5
- trimethylsilyl  45.5  -30.5
- difluoromethyl  49.0  -43.9